Lowest calculated barriers found (electronic energies, gas phase; reactants and products apart; closed-shell steps only; from a machine-learned potential)

**C=C(CC)C/C=C/CC**
→ CC[C@@H]1C[C@@]2(CC)C[C@@H]12: ΔE = 10 ± 1 kcal/mol   Ea = 65 ± 2 kcal/mol
→ C=C=CC.C=CCCC: ΔE = 37 ± 1 kcal/mol   Ea = 71 ± 1 kcal/mol
→ C#CCC.C=CCCC: ΔE = 38 ± 1 kcal/mol   Ea = 73 ± 1 kcal/mol
→ C=C1CCC(CCC)C1: ΔE = -15 ± 1 kcal/mol   Ea = 96 ± 1 kcal/mol
→ CCC1=CC(CC)CC1: ΔE = -18 ± 1 kcal/mol   Ea = 103 ± 1 kcal/mol

* * *

**ClC12CN1CS2**
→ C=NCC(=S)Cl: ΔE = -18 ± 1 kcal/mol   Ea = 23 ± 2 kcal/mol
→ ClCC1=NCS1: ΔE = -25 ± 1 kcal/mol   Ea = 51 ± 2 kcal/mol
→ ClC1=NCSC1: ΔE = -42 ± 1 kcal/mol   Ea = 53 ± 2 kcal/mol
→ C=S.ClC1=NC1: ΔE = 28 ± 1 kcal/mol   Ea = 53 ± 2 kcal/mol

* * *

**COC1=C(Cl)N2CC2=C1C**
→ C=C1N=C(Cl)C(OC)=C1C: ΔE = -48 ± 1 kcal/mol   Ea = 4 ± 1 kcal/mol

* * *

**C=C(OC)/C(F)=C/C**
→ COC1=C(F)C(C)C1: ΔE = 11 ± 1 kcal/mol   Ea = 46 ± 1 kcal/mol
→ C=C/C(F)=C(\C)OC: ΔE = 5 ± 1 kcal/mol   Ea = 81 ± 1 kcal/mol
→ C#C/C(F)=C/C.CO: ΔE = 37 ± 1 kcal/mol   Ea = 83 ± 1 kcal/mol
→ C=C1OCC1(F)CC: ΔE = 2 ± 1 kcal/mol   Ea = 105 ± 1 kcal/mol

* * *

**CC(O)(O)OCS**
→ CC(=O)OCS.O: ΔE = -4 ± 1 kcal/mol   Ea = 37 ± 1 kcal/mol
→ CC(=O)O.OCS: ΔE = -1 ± 1 kcal/mol   Ea = 38 ± 1 kcal/mol
→ C=S.CC(O)(O)O: ΔE = 18 ± 1 kcal/mol   Ea = 42 ± 1 kcal/mol
→ C=C(O)OCS.O: ΔE = 25 ± 1 kcal/mol   Ea = 63 ± 1 kcal/mol
→ C.O=C(O)OCS: ΔE = -7 ± 1 kcal/mol   Ea = 82 ± 1 kcal/mol

* * *

**CN(C)C1CNO1**
→ C[N+](C)=CCN[O-]: ΔE = 18 ± 2 kcal/mol   Ea = 33 ± 1 kcal/mol
→ C=N.CN(C)C=O: ΔE = -45 ± 1 kcal/mol   Ea = 42 ± 2 kcal/mol
→ CN(C)CC1NO1: ΔE = 0 ± 1 kcal/mol   Ea = 71 ± 1 kcal/mol

* * *

**C=C[C@@H](C)[C@@](C)(Cl)/N=C/C**
→ CC1=N[C@H](C)C[C@@H](Cl)[C@H]1C: ΔE = -20 ± 1 kcal/mol   Ea = 37 ± 1 kcal/mol
→ C/C=C\CC(C)/N=C(/C)Cl: ΔE = -3 ± 1 kcal/mol   Ea = 46 ± 1 kcal/mol
→ C=CC=C.CC/N=C(/C)Cl: ΔE = 21 ± 1 kcal/mol   Ea = 55 ± 1 kcal/mol
→ C=C/C(C)=C(/C)NC(C)Cl: ΔE = 0 ± 1 kcal/mol   Ea = 71 ± 1 kcal/mol

* * *

**F/N=C1/OCOC1S**
→ OCO/C(C=S)=N/F: ΔE = 8 ± 1 kcal/mol   Ea = 46 ± 1 kcal/mol
→ F.N#COCOC=S: ΔE = -24 ± 1 kcal/mol   Ea = 46 ± 2 kcal/mol
→ FN[C@@]12OCO[C@@H]1S2: ΔE = 11 ± 1 kcal/mol   Ea = 51 ± 1 kcal/mol

* * *

**N#CC1(O[SiH3])CNS1**
→ N#C/C(CN[S-])=[O+]\[SiH3]: ΔE = 22 ± 2 kcal/mol   Ea = 28 ± 2 kcal/mol
→ C=N.N#CC(=S)O[SiH3]: ΔE = 0 ± 1 kcal/mol   Ea = 51 ± 2 kcal/mol
→ N#CC1=CNS1.O[SiH3]: ΔE = 7 ± 1 kcal/mol   Ea = 66 ± 1 kcal/mol
→ C=NSC(=C=N)O[SiH3]: ΔE = 19 ± 1 kcal/mol   Ea = 74 ± 1 kcal/mol

* * *

**CC/C=C/Cl.CC1=CCC1S**
→ C/C=C/[C@@H](Cl)[C@]1(C)CC[C@H]1S: ΔE = -30 ± 1 kcal/mol   Ea = 33 ± 1 kcal/mol
→ CCC[C@@H](Cl)[C@H]1CC(S)=C1C: ΔE = -31 ± 1 kcal/mol   Ea = 34 ± 1 kcal/mol
→ CCC[C@@H](Cl)[C@]1(C)C=C[C@H]1S: ΔE = -23 ± 1 kcal/mol   Ea = 38 ± 1 kcal/mol
→ C=C1[C@@H](S)C[C@@H]1[C@@H](Cl)CCC: ΔE = -27 ± 1 kcal/mol   Ea = 39 ± 1 kcal/mol
→ CC[C@@H](CCl)[C@@]1(C)C=C[C@@H]1S: ΔE = -20 ± 1 kcal/mol   Ea = 40 ± 1 kcal/mol

* * *

**CSSCC=O.O=C=CC(P)Cl**
→ CSS/C=C/OC(=O)CC(P)Cl: ΔE = -29 ± 1 kcal/mol   Ea = 35 ± 1 kcal/mol
→ CSS[C@@H](C=O)[C@H](C=O)[C@@H](P)Cl: ΔE = -24 ± 1 kcal/mol   Ea = 57 ± 1 kcal/mol
→ CSS/C=C\O.O=C=CC(P)Cl: ΔE = 4 ± 1 kcal/mol   Ea = 75 ± 1 kcal/mol

* * *

**C=C(O)C(=S)NC**
→ C/N=C(\S)C(C)=O: ΔE = 1 ± 1 kcal/mol   Ea = 44 ± 1 kcal/mol
→ C=C(O)/C(S)=N\C: ΔE = 20 ± 1 kcal/mol   Ea = 45 ± 1 kcal/mol
→ C=[NH+]/C([S-])=C(\C)O: ΔE = 33 ± 1 kcal/mol   Ea = 51 ± 1 kcal/mol
→ CNC1(S)CC1=O: ΔE = 40 ± 1 kcal/mol   Ea = 52 ± 1 kcal/mol
→ CNC(=S)C(C)=O: ΔE = -10 ± 1 kcal/mol   Ea = 62 ± 1 kcal/mol
→ C#CC(=S)NC.O: ΔE = 36 ± 1 kcal/mol   Ea = 83 ± 1 kcal/mol